[R]CC=C=O with hydrogen cyanide (addition): computed barriers for 6 substituents R (electronic energies, gas phase; relative to separate molecules; lowest routes found; ±0.6 kcal/mol)

R = bromo: C#N.O=C=CCBr → C=NC(=O)/C=C\Br

R,barrier relative to R = H / kcal/mol,reaction energy / kcal/mol
methoxy,-0.5,-14.7
H,0.0,-12.3
allyl,-1.5,-13.0
cyclobutyl,-2.4,-13.1
difluoromethyl,0.9,-9.2
bromo,2.1,-7.9
(R = H: 43.7 kcal/mol)